Calculated reactions, lowest barriers found (electronic energies, gas phase; products apart; closed-shell steps only; from a machine-learned potential)

product, barrier, reaction energy (kJ/mol)

C=C(CN)[SiH2]C
C=C=C.C[SiH2]N	260 ± 2	+61 ± 2
C=C1CN[SiH]1C.[H][H]	272 ± 2	+74 ± 2
C[Si@@H]1C[C@H]1CN	305 ± 9	+40 ± 2
C[SiH2]C1(C)CN1	310 ± 2	+42 ± 2